[R]C(CO)OP(=O)(O)O: computed barriers against R (gas phase, electronic energies; closed-shell steps only; lowest routes found; from a machine-learned potential, ±0.7 kcal/mol)

R = isopropyl: CC(C)C(CO)OP(=O)(O)O → CC(C)C1(CO)OP1(O)(O)O

R,barrier / kcal/mol,reaction energy / kcal/mol
cyano,60.1,40.5
fluoromethyl,60.8,48.7
isopropyl,62.0,48.5
tert-butyl,62.1,48.4
fluoro,65.0,46.4